[1,5] shift of a group, calculated (electronic energies, gas phase; closed-shell steps only; from a machine-learned potential)

barrier, reaction energy in kcal/mol
- CCC(=S)/N=C1\C[C@H](C)[C@H]1Cl → CCC1=N/C(=C\Cl)CC(C)S1: 55 ± 2, -21 ± 1
- CC#C/N=C(\F)C#CNC → CC#CN(C)C(F)=C=C=N: 87 ± 1, +4 ± 1
- C=C/C(C)=C(/O)CN → C=C(O)/C(C)=C\CN: 58 ± 1, +6 ± 1
- CC1(Cl)C=CC=N1 → Cc1cccn1Cl: 48 ± 1, +14 ± 1
- CC1(Cl)C=CC=N1 → CC1=NC=CC1Cl: 28 ± 1, +1 ± 1
- O=C(Cl)C1=C(Br)[C@H]2S[C@@H]12 → ClC1=C2C(Br)=CSC2O1: 51 ± 1, +13 ± 1
- CC/C(O)=C(/Br)C(=S)SC → C=C(O)C(Br)=C(SC)SC: 70 ± 1, +18 ± 1
- C#C/C(=N\CC)SN1NN1 → C=NC(=C=CC)SN1NN1: 77 ± 1, +3 ± 1
- O=C(Cl)C1=C(Br)[C@H]2S[C@@H]12 → ClC1=C2C(Br)=CC2SO1: 47 ± 2, +28 ± 1
- C=CC#CC(C)(F)CC → CCC(C)=C=C=CCF: 75 ± 1, +10 ± 1
- N=C=C=C1CO1 → O=C1C#CNC1: 49 ± 1, +18 ± 1
- CC1(Cl)C=CC=N1 → Cn1cccc1Cl: 54 ± 1, -8 ± 1